Lowest calculated barriers found (gas phase, no zero-point energy; reactants and products apart; closed-shell steps only)

From CC(C)(C)[C@@H]1CC[C@@H]1O
1. CC(C)(C)CCCC=O; barrier 76 ± 1 kcal/mol, ΔE -15 ± 1 kcal/mol
2. CCC(C=O)C(C)(C)C; barrier 76 ± 1 kcal/mol, ΔE -14 ± 1 kcal/mol


From C#CC[C@@H]1CC[C@@H]1O
1. C=C1C[C@@H]2CC[C@@H]2O1; barrier 58 ± 1 kcal/mol, ΔE -26 ± 1 kcal/mol
2. C#CCC1C=CC1.O; barrier 75 ± 1 kcal/mol, ΔE 19 ± 1 kcal/mol
3. C#CCCCCC=O; barrier 79 ± 1 kcal/mol, ΔE -12 ± 1 kcal/mol


From CN(CNC=O)C(=N)N
1. CN(C/N=C\[O-])C(N)=[NH2+]; barrier 51 ± 1 kcal/mol, ΔE 20 ± 1 kcal/mol
2. C[NH+](CNC=O)C(=N)[NH-]; barrier 51 ± 1 kcal/mol, ΔE 29 ± 1 kcal/mol
3. CN(C/N=C/O)C(=N)N; barrier 52 ± 1 kcal/mol, ΔE 15 ± 1 kcal/mol
4. CN(C/N=C\O)C(=N)N; barrier 57 ± 1 kcal/mol, ΔE 17 ± 1 kcal/mol
5. C=NC=O.CNC(=N)N; barrier 59 ± 1 kcal/mol, ΔE 34 ± 1 kcal/mol
6. CN(CN)C(=N)NC=O; barrier 65 ± 1 kcal/mol, ΔE 6 ± 1 kcal/mol
7. CN(C#N)CNC=O.N; barrier 67 ± 1 kcal/mol, ΔE 23 ± 1 kcal/mol


From [SiH3][C@@H]1OCO[C@H]1Cl
1. C1=COCO1.[SiH3]Cl; barrier 37 ± 1 kcal/mol, ΔE -5 ± 1 kcal/mol
2. Cl.[SiH3]C1=COCO1; barrier 41 ± 1 kcal/mol, ΔE 15 ± 1 kcal/mol
3. O=CC([SiH3])OCCl; barrier 50 ± 1 kcal/mol, ΔE 4 ± 1 kcal/mol
4. [SiH3]OCO/C=C\Cl; barrier 61 ± 1 kcal/mol, ΔE -12 ± 1 kcal/mol
5. OCO/C([SiH3])=C/Cl; barrier 79 ± 1 kcal/mol, ΔE 8 ± 1 kcal/mol


From C/C(=C1\CC[C@@H]1N)[C@H](N)Cl
1. C/C(C=N)=C1\CCC1N.Cl; barrier 24 ± 1 kcal/mol, ΔE 15 ± 1 kcal/mol
2. C[C@H]([C@H](N)Cl)[C@@]12CC[C@@H]1N2; barrier 86 ± 1 kcal/mol, ΔE 12 ± 1 kcal/mol
3. CC/C(C=N)=C(\C)C(N)Cl; barrier 91 ± 1 kcal/mol, ΔE -3 ± 1 kcal/mol


From CN1CNP1C.N#CCC(=O)O
1. CN1CN(C(O)(O)CC#N)P1C; barrier 32 ± 1 kcal/mol, ΔE -3 ± 1 kcal/mol
2. CN1CN(C(=O)CC#N)P1C.O; barrier 36 ± 1 kcal/mol, ΔE -7 ± 1 kcal/mol


From CO[C@@H]1C(Cl)=C(Cl)C[C@@H]1Br
1. C=O.ClC1=C[C@@H](Br)C[C@@H]1Cl; barrier 52 ± 1 kcal/mol, ΔE 8 ± 1 kcal/mol
2. CO.ClC1=CC(Br)C=C1Cl; barrier 66 ± 1 kcal/mol, ΔE 16 ± 1 kcal/mol
3. C.O=C1C(Cl)=C(Cl)CC1Br; barrier 89 ± 2 kcal/mol, ΔE -7 ± 1 kcal/mol


From CC1=CNCC(C)(O)C1
1. C=C(C)C=N.C=C(C)O; barrier 69 ± 1 kcal/mol, ΔE 34 ± 1 kcal/mol
2. C=C1CNC=C(C)C1.O; barrier 75 ± 1 kcal/mol, ΔE 20 ± 1 kcal/mol
3. C.CC1=CNCC(=O)C1; barrier 89 ± 1 kcal/mol, ΔE 14 ± 1 kcal/mol
4. CC(=O)CNC=C(C)C; barrier 89 ± 1 kcal/mol, ΔE 12 ± 1 kcal/mol
5. CN/C=C(/C)CC(C)=O; barrier 93 ± 1 kcal/mol, ΔE 11 ± 1 kcal/mol